Isomers by computed energy, kcal/mol (electronic energies, gas phase; best shapes found; machine-learned potential)

CC(=N)CN(C)C(C)=N < CC1=NNC(C)N(C)C1 < CN1C[C@]2(C)C[C@H]1NN2 < C/C=N/N=C(/C)CNC < C=CN(C)CC(C)N=N
0.0, 16.4 ± 0.6, 19.6 ± 0.6, 25.5 ± 0.7, 39.4 ± 0.6

---

C=C/C=C/C(C)(C)C < C/C=C/C1CC1(C)C < C/C=C\C1CC1(C)C < C=CCC1CC1(C)C < CC(C)(C)C1C=CC1 < CC(C)(C)C=C1CC1
0.0, 7.9 ± 0.3, 8.8 ± 0.3, 11.0 ± 0.3, 12.0 ± 0.3, 20.1 ± 0.3